Calculated relative energies of isomers, kcal/mol (gas phase, electronic energies; best shapes found; from a machine-learned potential, ±0.6 kcal/mol)

NC/C=C/CNC=O  0.0
C=CC(O)CNC=N  8.8
C=CC(CN)OC=N  14.9